Computed reactions and their energies (electronic energies, gas phase; reactants and products apart)

reaction, reaction energy (kJ/mol)
CCNCBr.CCOCN=S>>CCNCN(COCC)SBr,-163 ± 9
C=CSC(CO)(NC)SS>>CC=S.CN/C(=C\O)SS,52 ± 3
C=CSC(CO)(NC)SS>>CN[C@]1(SS)CO[C@H](C)S1,-61 ± 3